Hydrogen transfer between molecules, calculated (gas phase, no zero-point energy; relative to the pair in contact; products in contact)

(barrier, reaction energy; eV)
NCC(=O)F.[F-] | F.N/C=C(/[O-])F | 0.08 ± 0.02 | -0.01 ± 0.02
C[S-].O=C(F)Cc1ccc(Cl)cc1 | CS.[O-]/C(F)=C/c1ccc(Cl)cc1 | 0.30 ± 0.04 | -0.15 ± 0.04
CC(=O)[O-].CSCC(=O)F | CC(=O)O.CS/C=C(/[O-])F | 0.49 ± 0.03 | 0.30 ± 0.03
O=C(F)CF.[C-]#N | C#N.[O-]/C(F)=C\F | 0.50 ± 0.02 | 0.13 ± 0.02
CC(C)CC(=O)F.[C-]#N | C#N.CC(C)/C=C(\[O-])F | 0.60 ± 0.03 | 0.43 ± 0.03
COCC(=O)F.[CH2-]C#N | CC#N.[CH2-]OCC(=O)F | 1.31 ± 0.03 | 1.23 ± 0.03